Computed reactions, easiest found (gas phase, no zero-point energy; relative to separate molecules)

product, barrier, reaction energy (kcal/mol)

Start: C=COC.COCC1=CCC1
COCCC1CC=C1COC	36.1 ± 0.5	-21.1 ± 0.4  (addition)


Start: C1=C(c2ccccc2)CC1.C=COC
CO[C@@H](C)[C@H]1CC=C1c1ccccc1	36.5 ± 0.6	-23.1 ± 0.6  (addition)


Start: C=COC.OCCC1=CCC1
COCCC1CC/C1=C/CO	40.4 ± 0.5	-22.9 ± 0.4  (addition)
CO[C@@H](C)[C@@H]1CC/C1=C\CO	40.9 ± 0.6	-24.4 ± 0.4  (addition)


Start: C=COC.CC1=CCC1
CO[C@@H](C)[C@@]1(C)C=CC1	42.2 ± 0.4	-20.9 ± 0.4  (addition)
CO/C=C/C1(C)CCC1	81.7 ± 2.0	-25.7 ± 0.4  (addition)
CO[C@@H](C)[C@H]1CC=C1C	85.2 ± 0.4	-23.3 ± 0.4  (addition)
CO[C@@H](C)[C@@H]1C=C(C)C1	91.5 ± 0.6	-23.9 ± 0.4  (addition)


Start: C=COC.O=C(O)C1=CCC1
CO[C@@H]1C[C@H]2CCC2=C(O)O1	24.6 ± 0.5	-12.5 ± 0.4  ([4+2] cycloaddition)
COCCC1CC=C1C(=O)O	28.2 ± 0.5	-21.0 ± 0.4  (addition)
COCCC1(C(=O)O)C=CC1	40.8 ± 0.5	-18.4 ± 0.5  (addition)
COCCOC(=O)C1=CCC1	45.4 ± 0.4	-10.2 ± 0.4  (addition)
C=COC[C@@H]1CC[C@H]1C(=O)O	81.2 ± 0.5	-28.8 ± 0.4  (addition)


Start: C1=C(C2CC2)CC1.C=COC
COCCC1(C2CC2)C=CC1	46.8 ± 0.4	-17.8 ± 0.5  (addition)


Start: C1=C(C2CO2)CC1.C=COC
COCC[C@@H]1CC=C1[C@@H]1CO1	35.3 ± 0.5	-20.5 ± 0.4  (addition)
CO[C@@H](C)[C@]1([C@@H]2CO2)C=CC1	40.6 ± 0.4	-21.4 ± 0.4  (addition)
CO[C@@H](C)[C@@]1([C@H]2CO2)C=CC1	42.8 ± 0.4	-20.6 ± 0.4  (addition)
CO[C@@H](C)[C@@H]1CC=C1[C@@H]1CO1	43.0 ± 0.4	-23.6 ± 0.4  (addition)


Start: CN.FC(F)C1=CCC1
CN[C@@H]1CC[C@H]1C(F)F	41.6 ± 0.6	-26.2 ± 0.6  (addition)
CC/C(=C\NC)C(F)F	76.6 ± 0.6	-34.1 ± 0.6